Computed reactions and their energies (electronic energies, gas phase; products apart; closed-shell steps only; ±0.8 kcal/mol)

c1ccc(OC2C[CH:2]=[CH:1]C[CH2:3]2)cc1>>c1ccc(O[C@H]2C[C@H:2]3[CH2:1]C[C@@H:3]23)cc1
broken C3–H4; formed C1–H4, C2–C3
reaction energy 30.1 kcal/mol


N#CC[C@@H]1C[CH2:2]C=C[C@@H:1]1[B:3](O)O>>N#CCC1C[CH:2]=CC=[CH:1]1.O[BH:3]O
broken C1–B3, C2–H4; formed B3–H4
reaction energy 30.5 kcal/mol

OB(O)[C@@H]1[C@H](C[C:3]#[N:4])C[CH2:2]C=[CH:1]1>>OB(O)[C@@H]1[C@H]2C[CH:2]=C[C@@H:1]1[C:3](=[NH:4])C2
broken C2–H5; formed C1–C3, N4–H5
reaction energy 5.8 kcal/mol

N#CC[C@@H:3]1CCC=[CH:1][C@@H:2]1B(O)O>>N#CC/[C:3](CCC=[CH2:1])=[CH:2]/B(O)O
broken C1–C2, C3–H4; formed C1–H4
reaction energy 20.9 kcal/mol

N#C[CH2:3][C@@H:2]1CCC=C[C@@H:1]1B(O)O>>N#C/[CH:3]=[CH:2]/CC/C=C\[CH2:1]B(O)O
broken C1–C2, C3–H4; formed C1–H4
reaction energy 23.2 kcal/mol